Easiest reactions found, calculated (gas phase, no zero-point energy; products apart; closed-shell steps only; ±0.8 kcal/mol)

Reactant: O=Cc1ccc(C(F)F)cc1
Product: FC(F)c1ccccc1.[C-]#[O+]
Reaction energy: 3.0 kcal/mol
Barrier: 90.4 kcal/mol